[1,5] hydrogen shift: 15 computed examples (gas phase, electronic energies; closed-shell steps only)

barrier in kJ/mol
OC(=[OH+])Cc1cccs1 → O=C(O)Cc1ccc[sH+]1: 58 ± 3
OC(=[OH+])Cc1ccco1 → O=C(O)CC1=[O+]C=CC1: 80 ± 2
N=C([O-])Cc1cccs1 → NC(=O)Cc1[c-]ccs1: 89 ± 3
C=NC(=O)C1=CC(C)C(C)=N1 → C=NC(=O)C1=NC(C)C(C)=C1: 114 ± 3
O=C/C=C1\CNO1 → O/C=C\C1=CNO1: 139 ± 2
CC(C)=C(N)/C(N)=C/Br → C=C(C)/C(N)=C(/N)CBr: 148 ± 3
C=C(C)C1=C(C)CCC1=C → C=C1CCC(=C)C1=C(C)C: 169 ± 2
CC#CC1=C(C)CC(C)O1 → C=C1CC(C)OC1=C=CC: 207 ± 2
CC/C(CO)=N/C=N → CCC(=C/O)/N=C\N: 218 ± 2
C=C=C(C)[C@H](N)[C@@H](Cl)OC → C#C[C-](C)[C@H]([NH3+])[C@@H](Cl)OC: 236 ± 3
CSC(C#CC=O)CO → CSC(=C=C=CO)CO: 262 ± 3
C=C/C(C)=C(/C)C(=O)O → C=C(C(=O)O)/C(C)=C\C: 276 ± 9
C=NC(=O)C1=CC(C)C(C)=N1 → C=NC(=O)C1=NC(=C)C(C)C1: 330 ± 3
BCC1CO/C1=C\C#C → BCC1=C(C=C=C)OC1: 334 ± 3
C=C(C=O)/C=C(\O)CCC → CC/C=C(O)\C=C(\C)C=O: 378 ± 2